Loss of water, calculated reaction energy (gas phase, no zero-point energy; products apart; closed-shell steps only; ±0.03 eV)

reaction energy in eV
ONCNCCl | N=CNCCl.O | -1.42
CC[C@@H](C)[C@H](O)[SiH3] | CCC(C)C=[SiH2].O | 1.10
CC(CS)C(=O)C(O)O | CC(CS)C(=O)C=O.O | 0.56
CCC/C(=C/NC)CO | C=C(/C=N/C)CCC.O | 0.19
C[C@@H](Cl)[C@](C)(O)[C@@H](F)Br | C/C(Cl)=C(/C)C(F)Br.O | 0.60
CC1(O)CC(=S)CS1 | CC1=CC(=S)CS1.O | 0.12